Isomers by computed energy, eV (electronic energies, gas phase; best shapes found; ±0.018 eV)

| isomer | energy |
|---|---|
| C=C/C(C)=C\OC=O | 0.00 |
| C=C1OCOC=C1C | 0.29 |
| C=C1[C@H]2OCO[C@@]12C | 1.84 |

| isomer | energy |
|---|---|
| CC(=[OH+])C=C=N | 0.00 |
| [NH2+]=C1CC(=O)C1 | 0.25 |
| CC(=O)CC#[NH+] | 0.35 |
| CC(=[OH+])CC#N | 0.49 |
| C=C(O)CC#[NH+] | 0.72 |